Lowest calculated barriers found (electronic energies, gas phase; products apart; closed-shell steps only; from a machine-learned potential)

reactant: [SiH3]CCC(Cl)Oc1ccccc1
product: Oc1ccccc1.[SiH3]C/C=C\Cl
reaction energy: +70 ± 4 kJ/mol
barrier: 306 ± 4 kJ/mol

reactant: [SiH3]CCC(Cl)Oc1ccccc1
product: O=C(Cl)CC[SiH3].c1ccccc1
reaction energy: -2 ± 4 kJ/mol
barrier: 407 ± 4 kJ/mol

reactant: [SiH3]CCC(Cl)Oc1ccccc1
product: [SiH3]C[C@@H]1[C@H]2C=CCC=C2O[C@H]1Cl
reaction energy: +76 ± 4 kJ/mol
barrier: 440 ± 4 kJ/mol

* * *

reactant: O=[N+]([O-])C(Cl)CCCCl
product: Cl/C=C/CCCl.O=NO
reaction energy: +67 ± 3 kJ/mol
barrier: 209 ± 3 kJ/mol

reactant: O=[N+]([O-])C(Cl)CCCCl
product: O=NOC(Cl)CCCCl
reaction energy: -13 ± 3 kJ/mol
barrier: 260 ± 3 kJ/mol

reactant: O=[N+]([O-])C(Cl)CCCCl
product: [O-]/[N+](O)=C(\Cl)CCCCl
reaction energy: +55 ± 3 kJ/mol
barrier: 275 ± 3 kJ/mol

* * *

reactant: NC(=O)C#CCCS
product: C=C=CC(N)=O.C=S
reaction energy: +103 ± 2 kJ/mol
barrier: 185 ± 2 kJ/mol

reactant: NC(=O)C#CCCS
product: N=C(O)C#CCCS
reaction energy: +45 ± 2 kJ/mol
barrier: 197 ± 2 kJ/mol

reactant: NC(=O)C#CCCS
product: N.O=C=C=C=CCS
reaction energy: +175 ± 2 kJ/mol
barrier: 299 ± 2 kJ/mol

reactant: NC(=O)C#CCCS
product: C#CCCS.N=C=O
reaction energy: +65 ± 2 kJ/mol
barrier: 312 ± 2 kJ/mol

* * *

reactant: CCC1=CC(N)C=CC1
product: CCC1=CC[C@H]2[C@H](N)[C@@H]12
reaction energy: +50 ± 3 kJ/mol
barrier: 283 ± 3 kJ/mol

reactant: CCC1=CC(N)C=CC1
product: C=CC/C(=C\C=N)CC
reaction energy: +72 ± 3 kJ/mol
barrier: 326 ± 9 kJ/mol

reactant: CCC1=CC(N)C=CC1
product: C/C=C1/CC[C@H]2[C@@H](N)[C@@H]12
reaction energy: +52 ± 3 kJ/mol
barrier: 342 ± 3 kJ/mol

reactant: CCC1=CC(N)C=CC1
product: CC[C@H]1CC=C[C@@H]2N[C@H]12
reaction energy: +59 ± 3 kJ/mol
barrier: 342 ± 3 kJ/mol